Calculated reaction energies (gas phase, electronic energies; products apart; ±0.7 kcal/mol)

**C=C=NC(=C/C)/C(C)=C/O**
1. C=C=N/C(C=C)=C(\C)CO; ΔE 4.3 kcal/mol
2. C#C/N=C(CC)\C(C)=C\O; ΔE 7.8 kcal/mol
**BC#CCC(=C)O**
1. BC=C=C.C=C=O; ΔE 20.9 kcal/mol
2. BC1=CC=C(O)C1; ΔE -29.7 kcal/mol
3. BC#C[C@@H]1C[C@@H]1O; ΔE 11.1 kcal/mol
4. B/C=C1\CC(=C)O1; ΔE -4.5 kcal/mol
5. BC=C=C.C#CO; ΔE 54.5 kcal/mol
**C[C@@H]1C[C@@H](C(=O)Br)N1C**
1. C=NC(C)C/C=C(\O)Br; ΔE 8.1 kcal/mol
**CNSC(C)(CN)C(C)=O**
1. CN1S[C@@](C)(CN)[C@@]1(C)O; ΔE 8.3 kcal/mol
2. CNS[C@@]1(C)CN[C@@]1(C)O; ΔE 12.2 kcal/mol
3. C=C(CN)C(C)=O.CNS; ΔE 23.8 kcal/mol
4. C.CN1SC(C)(CN)C1=O; ΔE 4.8 kcal/mol
5. C[C@]1(CN)SNC[C@@]1(C)O; ΔE -10.4 kcal/mol
**C=C(C)/C(NC)=C(/C)N**
1. CNC(C(C)=N)=C(C)C; ΔE -3.4 kcal/mol
2. CNC1=C(C)CNC1C; ΔE -7.7 kcal/mol
**C=NO[C@@H](F)[C@](N)(O)N=C**
1. C=NOC(F)C(=O)N=C.N; ΔE 12.2 kcal/mol
2. C=NOC(F)C(=N)N=C.O; ΔE 13.7 kcal/mol
3. C=N[C@@]1(N)OCNO[C@H]1F; ΔE -0.5 kcal/mol